Calculated reactions and barriers (gas phase, no zero-point energy; from a machine-learned potential)

C[N:1]1[O:2][CH:3]1[Br:4] → C[N:1]([CH:3]=[O:2])[Br:4] (rearrangement): broken N1–O2, C3–Br4; formed N1–Br4; barrier 114 ± 8 kJ/mol, energy change -172 ± 1 kJ/mol

C[N:1]1[O:2][CH:3]1[Br:4] → C/[N:1]=[CH:3]/[O:2][Br:4] (rearrangement): broken N1–O2, C3–Br4; formed O2–Br4; barrier 149 ± 8 kJ/mol, energy change -73 ± 1 kJ/mol

C[N:1]1[O:2][CH:3]1[Br:4] → C/[N:1]=[CH:3]\[O:2][Br:4] (rearrangement): broken N1–O2, C3–Br4; formed O2–Br4; barrier 151 ± 10 kJ/mol, energy change -63 ± 1 kJ/mol

BrC1[N:2]([CH3:1])[O:3]1 → BrC([N:2]=[CH2:1])[OH:3] (rearrangement): broken C1–H4, N2–O3; formed O3–H4; barrier 179 ± 8 kJ/mol, energy change -187 ± 2 kJ/mol